Computed reactions, easiest found (gas phase, electronic energies; products apart, ions in contact; ±2 kJ/mol)

Reactions of C/N=C/[P+](C)(C)C(C)=O
  CC(=O)/[N+](C)=C\P(C)C   activation energy 80 kJ/mol   energy change +8 kJ/mol
Reactions of COC[N+]#C/C=C/[SiH3]
  C=O.C=[N+]=C/C=C/[SiH3]   activation energy 129 kJ/mol   energy change +46 kJ/mol
  C[OH+]CN=C=C=C[SiH3]   activation energy 207 kJ/mol   energy change +179 kJ/mol
  C/[O+]=C/N=C=CC[SiH3]   activation energy 269 kJ/mol   energy change +25 kJ/mol
Reactions of C=C[BH-]1[NH2+]C1NOC
  C=CBNC=N.CO   activation energy 136 kJ/mol   energy change -211 kJ/mol
  CON[C@@H]1NB[C@H]1C   activation energy 229 kJ/mol   energy change -93 kJ/mol